Calculated reaction path (gas phase, no zero-point energy; machine-learned potential, ±0.7 kcal/mol)

CCCC(F)(Cl)/C=N/CC → CC/C=C(F)/C=N/CC.Cl (loss of hydrogen chloride)

23
reactant, positions in Å
C -0.3 2.3 -2.9
C 0.4 0.9 -2.6
C 0.2 0.6 -1.1
C 0.9 -0.7 -0.7
F 2.2 -0.7 -1.1
Cl 0.1 -2.1 -1.6
C 0.8 -1.1 0.7
N 0.1 -0.4 1.5
C 0.0 -0.9 2.9
C -1.4 -1.3 3.3
H 0.2 3.1 -2.3
H -1.3 2.3 -2.6
H -0.2 2.6 -3.9
H -0.1 0.2 -3.2
H 1.4 0.9 -2.9
H -0.8 0.5 -0.8
H 0.7 1.3 -0.5
H 1.4 -1.9 1.0
H 0.7 -1.7 3.1
H 0.3 -0.1 3.5
H -2.1 -0.5 3.1
H -1.4 -1.7 4.3
H -1.7 -2.2 2.6

23
transition state, 52 kcal/mol above the reactant
C -0.7 1.9 -3.0
C 0.5 1.1 -2.5
C 0.2 0.5 -1.2
C 1.0 -0.6 -0.7
F 1.8 -1.2 -1.6
Cl -1.2 -2.2 -1.2
C 0.9 -1.1 0.6
N 0.6 -0.4 1.6
C 0.5 -0.9 2.9
C -0.9 -0.7 3.5
H -1.0 2.7 -2.3
H -1.6 1.3 -3.1
H -0.5 2.4 -4.0
H 0.7 0.3 -3.3
H 1.3 1.8 -2.4
H -0.7 -0.4 -1.3
H -0.2 1.1 -0.4
H 1.2 -2.2 0.7
H 0.8 -2.0 2.9
H 1.3 -0.4 3.5
H -1.1 0.4 3.5
H -0.9 -1.1 4.5
H -1.6 -1.2 2.9

23
product, +8 kcal/mol relative to the reactant
C -0.3 1.6 -3.3
C 1.0 1.3 -2.6
C 0.7 0.8 -1.2
C 1.2 -0.4 -0.8
F 1.9 -1.2 -1.5
Cl -1.9 1.7 1.3
C 1.0 -1.0 0.6
N 0.1 -0.5 1.4
C 0.0 -1.2 2.7
C -1.3 -1.8 2.9
H -0.9 2.3 -2.8
H -0.9 0.7 -3.5
H -0.2 2.0 -4.3
H 1.6 0.6 -3.2
H 1.6 2.2 -2.5
H -1.0 0.7 1.3
H 0.1 1.4 -0.5
H 1.6 -1.8 0.8
H 0.8 -1.9 2.8
H 0.2 -0.4 3.4
H -2.1 -1.1 2.7
H -1.4 -2.3 3.9
H -1.5 -2.6 2.1

Bond lengths, start to saddle to product (Å; atoms in order): C3-H16 1.09, 1.20, 3.04; C4-Cl6 1.80, 2.72, 4.27; Cl6-H16 2.93, 1.92, 1.34